Calculated reactions (electronic energies, gas phase; machine-learned potential, ±0.3 kcal/mol)

reactant: O=C1CO[C:1]2=C1[CH2:2]2
product: O=C1CO[C:1]C1=[CH2:2]
bonds: broken C1–C2
barrier: 11.9 kcal/mol
reaction energy: -20.3 kcal/mol

reactant: C1C2=C1[O:3][CH2:2]C2=[O:1]
product: C1C(=[O:3])/C1=C1/[O:1][CH2:2]1
bonds: broken C2–O3; formed O1–C2
barrier: 39.0 kcal/mol
reaction energy: -0.4 kcal/mol

reactant: C1OC2=C(C1=[O:1])[CH2:2]2
product: C1OC2=[CH:2]C2=C1[OH:1]
bonds: broken C2–H3; formed O1–H3
barrier: 78.4 kcal/mol
reaction energy: 26.3 kcal/mol

reactant: C1C2=C1C(=[O:1])[CH2:2]O2
product: C1C2=C1C([OH:1])=[CH:2]O2
bonds: broken C2–H3; formed O1–H3
barrier: 78.5 kcal/mol
reaction energy: 6.0 kcal/mol